Addition, calculated (gas phase, no zero-point energy; relative to separate molecules; closed-shell steps only; machine-learned potential, ±0.7 kcal/mol)

(barrier, reaction energy; kcal/mol)
ClC/C=C/Br.F → FC(Br)CCCl: 51, -16
C=C=C=NC=S.CN=C=CCCl → C=C=C=NCSC(/C=C/Cl)=N/C: 29, -28
N#Cc1ccc(/C=C/CCl)cc1.O → N#C[C@@H]1C=CC(/C=C/CCl)=C[C@H]1O: 72, 23
C/C=C/CCl.c1ccoc1 → C=C[C@@H](CCl)[C@@H]1C=COC1: 46, -4
C=P.OB(O)/C=C/CCl → CPOB(O)/C=C/CCl: 32, -34
CC/C=C/CCl.F → CCCC(F)CCl: 47, -14
C=CO.ClC/C=C/c1ccncc1 → O=CCC(CCl)Cc1ccncc1: 28, -32
C=CCCl.C=CO → C=COC(C)CCl: 50, -18
Br.Fc1ccc(/C=C/CCl)cc1 → FC1=CC=C(/C=C/CCl)C(Br)C1: 41, 9
CO.Cl/C=C/CCl → COC(Cl)CCCl: 54, -24